Isomers by computed energy, kcal/mol (electronic energies, gas phase; best shapes found; ±0.6 kcal/mol)

[SiH3]C/N=C/c1ccc(Cl)cc1  0.0
[SiH3]/C=N/Cc1ccc(Cl)cc1  7.7
[SiH3][C@@H]1N[C@H]1c1ccc(Cl)cc1  12.8
[SiH3]C1[NH2+][C-]1c1ccc(Cl)cc1  61.5

---

C=C(C)NC1CC1=C  0.0
CC(=N)CCC1=CC1  4.2
C/C(N)=C/CC1=CC1  6.9

---

CO[C@@H]1N[C@H]1C(C)=O  0.0
CO[C@@H]1N[C@H]1CC=O  10.7
COC1N/C1=C\CO  30.3
CO[C@@H]1N[C@H]1[C@@H]1CO1  31.3

---

C=C=CC(=N)C(=O)O  0.0
C#C[C@@H]1N[C@H]1C(=O)O  16.2
C#C/C=[NH+]/C=C(\[O-])O  19.0
C#C/C=[NH+]/C=C(/[O-])O  21.3

---

CC/C(=C(/C)C=N)C(C)C  0.0
C/C=C(/C(C)=C\N)C(C)C  2.2
CC(C)[C@@H]1[C@@H](C)[C@@]1(C)C=N  6.9
CC1=C(C(C)C)[C@@H](C)[C@H]1N  8.4
CC/C(=C1\CC1N)C(C)C  23.8

---

CC(=O)N(C)CS  0.0
C/N=C(\C)OCS  17.9
CC1OCSN1C  26.6
C/[NH+]=C(\C)OC[S-]  30.4

---

N#CC(=C=S)/N=C(/Cl)Br  0.0
S=C=C=C=N/N=C(/Cl)Br  34.6
S=C=C1N=C1/N=C(\Cl)Br  47.8
ClC1(Br)SC#CC2=NN21  100.9

---

C=CC1(C(=O)C#N)CCC1=C  0.0
C#CCC/C(=C\C)C(=O)C#N  1.1
C=CC12CC=C1CC(=N)C2=O  6.2
C=C[C@@]12CC=C1CO[C@H]2C#N  17.0

---

CC1=NCC=CNC1  0.0
C[C@@]12CN[C@@H]1CC=N2  0.1
C=C1CNC=CCN1  4.3
C[C@@H]1CN=C[C@@H]2CN12  9.8
CC12CN1C=CCN2  13.5
C=C(C)N1CC1C=N  21.2

---

CC/C(C)=C/C=C/[SiH3]  0.0
C=C/C(C)=C\CC[SiH3]  3.8
C=CC(C)/C=C/C[SiH3]  7.3
CC1(/C=C/C[SiH3])CC1  11.2